Calculated reactions (gas phase, no zero-point energy; products apart)

C/[N:1]=C(\CO)[OH:2]>>C[NH:1]C(CO)=[O:2]
broken O2-H3; formed N1-H3
barrier 131 ± 2 kJ/mol; ΔE = -71 ± 2 kJ/mol

C/[N:2]=C(/O)[CH2:1]O>>C[NH:2]/C(O)=[CH:1]/O
broken C1-H3; formed N2-H3
barrier 335 ± 2 kJ/mol; ΔE = +39 ± 2 kJ/mol

BC[C@@H](C)[C@@:1](C)([OH:2])[F:3]>>BCC(C)[C:1](C)=[O:2].[FH:3]
broken C1-F3, O2-H4; formed F3-H4
barrier 180 ± 2 kJ/mol; ΔE = +52 ± 2 kJ/mol

C[C@@H]([C@@](O)(F)[CH3:3])[CH2:2][BH2:1]>>CC(C(O)(F)[CH2:3][BH2:1])[CH3:2]
broken B1-C2, C3-H4; formed B1-C3, C2-H4
barrier 212 ± 2 kJ/mol; ΔE = +7 ± 2 kJ/mol

BC[C@@H](C)[C@:1](O)([CH3:2])[F:3]>>BCC(C)[C:1](O)=[CH2:2].[FH:3]
broken C1-F3, C2-H4; formed F3-H4
barrier 226 ± 2 kJ/mol; ΔE = +95 ± 2 kJ/mol

BC[C@@H](C)[C@@:1](F)([CH3:2])[OH:3]>>BCC(C)[C:1](F)=[CH2:2].[OH2:3]
broken C1-O3, C2-H4; formed O3-H4
barrier 326 ± 2 kJ/mol; ΔE = +108 ± 2 kJ/mol

C[C@H:2](C[BH2:1])[C@:3](C)(F)[OH:4]>>C/[C:2](C[BH2-:1][OH2+:4])=[C:3](/C)F
broken C2-H5, C3-O4; formed B1-O4, O4-H5
barrier 343 ± 2 kJ/mol; ΔE = +32 ± 2 kJ/mol

O[C:1]12C=[C:2](CN1)C[CH2:3]2>>O[C:1]1=C[C:2]2(CN1)C[CH2:3]2
broken C1-C3; formed C2-C3
barrier 120 ± 9 kJ/mol; ΔE = -247 ± 9 kJ/mol

C1C[C:2]2([OH:1])NCC1=[CH:3]2>>C1C[C:2](=[O:1])NCC1=[CH2:3]
broken O1-H4, C2-C3; formed C3-H4
barrier 153 ± 9 kJ/mol; ΔE = -393 ± 9 kJ/mol

C1=C2CC[C:2]1([OH:1])[NH:3]C2>>C1=C(C[NH2:3])CC[C:2]1=[O:1]
broken O1-H4, C2-N3; formed N3-H4
barrier 192 ± 9 kJ/mol; ΔE = -361 ± 9 kJ/mol

OC12C[CH2:3][C:2](=[CH:1]1)CN2>>O[C@]12C[C@@H:3]3[C@H:1]1[C@@H:2]3CN2
broken C3-H4; formed C1-C3, C2-H4
barrier 245 ± 9 kJ/mol; ΔE = -217 ± 9 kJ/mol